Calculated reactions, lowest barriers found (gas phase, no zero-point energy; relative to separate molecules)

CC(C)(C)CC=C=O.O=[O+][O-]

| product | barrier (kcal/mol) | reaction energy (kcal/mol) |
|---|---|---|
| CC(C)(C)CC1OOOC1=O | 6.2 ± 0.4 | -71.1 ± 0.5 |

C=CCCC=C=O.O=[O+][O-]

| product | barrier (kcal/mol) | reaction energy (kcal/mol) |
|---|---|---|
| C=CCCC1OOOC1=O | 4.5 ± 0.4 | -72.5 ± 0.5 |
| C=C(CCC=C=O)OOO | 29.9 ± 2.0 | -47.8 ± 0.4 |

O=C=CCc1ccco1.O=[O+][O-]

| product | barrier (kcal/mol) | reaction energy (kcal/mol) |
|---|---|---|
| O=C=CCC1=C[C@@H]2OOO[C@@H]2O1 | 4.3 ± 0.8 | -48.6 ± 0.8 |

CC(N)=C=O.O=[O+][O-]

| product | barrier (kcal/mol) | reaction energy (kcal/mol) |
|---|---|---|
| CC1(N)OOOC1=O | 1.3 ± 0.6 | -84.0 ± 0.6 |